Isomers by computed energy, kJ/mol (gas phase, electronic energies; best shapes found; from a machine-learned potential, ±3 kJ/mol)

isomer,energy
O=C/C=C/CF,0
O=C/C=C\CF,4
FC[C@@H]1[C@@H]2O[C@H]12,237

---

isomer,energy
O=N[C@]1(S)N=NC[C@H]1S,0
ON1S[C@]12N=NC[C@H]2S,23
O=[NH+][C@]1([S-])N=NC[C@H]1S,55
O=N[C@]1([S-])[NH+]=NC[C@H]1S,67

---

isomer,energy
CC(=N)[C@](N)(CF)[C@H](F)CF,0
C=C(N)[C@](N)(CF)[C@H](F)CF,6
C[C@]1(N)[C@H](F)[C@@H](F)[C@@]1(N)CF,12

---

isomer,energy
CC1=CCC(C)(C)C1(N)N,0
CC1=CCNC1(N)C(C)C,28
C=C=C(C)C(N)(N)C(C)C,135